Ring closure (ring of 6), calculated reaction energy (gas phase, no zero-point energy; closed-shell steps only; machine-learned potential)

(reaction energy; kJ/mol)
C=CC(=[OH+])OCOC → C[O+]1CC=C(O)OC1: 78 ± 2
CC(N)NCC(Cl)=C=S → CC1NCC(Cl)=C([S-])[NH2+]1: -34 ± 3
CO/C(C=N)=C(O)/N=C/O → COC1=CNC(O)N=C1O: -47 ± 3
C=C/C=C\C=C=O → O=C1C=CC=CC1: -108 ± 1
C=CC1=C(N=O)ON1 → C1=C2NOC2=NOC1: -36 ± 2
C=CC#C/C=C(\O)OC → COC1(O)C=C=C=CC1: 173 ± 2